Computed reactions and their energies (gas phase, no zero-point energy; relative to separate molecules; ±1 kcal/mol)

reaction, reaction energy (kcal/mol)
C/C(Cl)=C(\N)Br.CCc1nsoso1>>CC[C@]1([C@](C)(Cl)C(=N)Br)NSOSO1,-15.7
C/C(Cl)=C(\N)Br.CCc1nsoso1>>CC/C1=N/SO[C@](C)(Cl)[C@](N)(Br)SO1,-16.4
C/C(Cl)=C(\N)Br.CCc1nsoso1>>C/C=C1\OSOSN1[C@](N)(Br)[C@H](C)Cl,-5.9